Computed reactions, easiest found (electronic energies, gas phase; relative to separate molecules; products apart, ions in contact; machine-learned potential)

{
 "reactant": "C=CN(S)CC.CN(O)COO",
 "reactions_kcal_mol": [
  {
   "product": "CC/[N+](S)=C\\CO.CN(O)C[O-]",
   "barrier": 28.3,
   "reaction_energy": 7.9,
   "error": 2.2,
   "type": "substitution at oxygen"
  },
  {
   "product": "CCN(S)CCON(C)COO",
   "barrier": 65.7,
   "reaction_energy": -9.7,
   "error": 0.9,
   "type": "addition"
  }
 ]
}
{
 "reactant": "C#COC(C)(N)C=N",
 "reactions_kcal_mol": [
  {
   "product": "C=C=O.CC(=N)C=N",
   "barrier": 13.5,
   "reaction_energy": -18.9,
   "error": 0.6,
   "type": "loss of ketene"
  },
  {
   "product": "C=C(N)C=N.C=C=O",
   "barrier": 17.3,
   "reaction_energy": -15.1,
   "error": 0.6,
   "type": "loss of ketene"
  },
  {
   "product": "CC(N)(C=N)C=C=O",
   "barrier": 26.2,
   "reaction_energy": -32.7,
   "error": 0.6,
   "type": "[1,3] shift of a group"
  },
  {
   "product": "C#CO.CC(=N)C=N",
   "barrier": 27.0,
   "reaction_energy": 14.7,
   "error": 0.6
  },
  {
   "product": "C=C=O.CC(N)=C=N",
   "barrier": 33.4,
   "reaction_energy": -0.5,
   "error": 0.6,
   "type": "loss of ketene"
  }
 ]
}
{
 "reactant": "C[C@@H]1[C@@H]2N=NSN12",
 "reactions_kcal_mol": [
  {
   "product": "C/C=C\\N=S.N#N",
   "barrier": 23.6,
   "reaction_energy": -35.1,
   "error": 2.1,
   "type": "loss of nitrogen"
  },
  {
   "product": "C=CN1C=NNS1",
   "barrier": 48.0,
   "reaction_energy": 4.2,
   "error": 0.6
  }
 ]
}
{
 "reactant": "CC1BOCO1.CCCOSO",
 "reactions_kcal_mol": [
  {
   "product": "CCCOBOCOC(C)SO",
   "barrier": 43.8,
   "reaction_energy": -48.9,
   "error": 0.8
  }
 ]
}